Lowest calculated barriers found (electronic energies, gas phase; closed-shell steps only; from a machine-learned potential)

reactant: C#CN1CC1
product: C=C=NC=C
barrier: 82 ± 2 kcal/mol
reaction energy: -30 ± 1 kcal/mol